Calculated reactions, lowest barriers found (gas phase, no zero-point energy; products apart)

reaction, barrier, reaction energy (kcal/mol)
N/C(=C\O)OBN=S>>N=C1O[BH-]2N[S+]2C1O  12.3 ± 2.1  -36.4 ± 2.1
N/C(=C\O)OBN=S>>N/C(=C\O)O/B=N/S  45.7 ± 2.1  -11.0 ± 2.1
C[C@@H]1C[C@@](C)(F)C[C@H](F)O1>>C[C@@H]1C[C@@](C)(F)C=CO1.F  50.6 ± 0.7  15.6 ± 0.7
C[C@@H]1C[C@@](C)(F)C[C@H](F)O1>>CC1=C[C@H](F)O[C@H](C)C1.F  60.1 ± 0.7  16.9 ± 0.7
C[C@@H]1C[C@@](C)(F)C[C@H](F)O1>>CC1=C[C@@H](C)O[C@@H](F)C1.F  60.9 ± 0.7  17.4 ± 0.7
C[C@@H]1C[C@@](C)(F)C[C@H](F)O1>>C=CC[C@@](C)(F)C[C@@H](O)F  75.8 ± 0.7  15.3 ± 0.7
C[C@@H]1C[C@@](C)(F)C[C@H](F)O1>>C[C@H]1O[C@@H]2C[C@](C)(F)[C@H]12.F  76.0 ± 0.7  45.8 ± 0.7
C[C@@H]1C[C@@](C)(F)C[C@H](F)O1>>C/C=C/[C@@](C)(F)C[C@@H](O)F  77.0 ± 0.7  14.5 ± 0.7
C[C@@H]1C[C@@](C)(F)C[C@H](F)O1>>C[C@@H](O)C[C@@](C)(F)/C=C/F  81.0 ± 0.7  23.6 ± 0.7
C[C@@H]1C[C@@](C)(F)C[C@H](F)O1>>C[C@H]1C[C@H](F)O[C@H](C)[C@H]1F  83.3 ± 0.7  6.7 ± 0.7
C=C1NC=C1N(C)N>>C=C=C(C=N)N(C)N  34.0 ± 0.6  -6.5 ± 0.6
C=C1NC=C1N(C)N>>C=C1N2CC12N(C)N  65.6 ± 0.6  17.6 ± 0.6
C=C1NC=C1N(C)N>>CC1=NC=C1N(C)N  70.3 ± 0.6  17.1 ± 0.6